Computed reactant, transition state and product (electronic energies, gas phase; machine-learned potential, ±3 kJ/mol)

C/C(Br)=N/C1CC1=S → C=C1C=NC(C)(Br)S1 ([3,3] sigmatropic shift)

Reactant (Å):
C -0.2 -2.6 0.1
C -0.1 -1.2 0.5
Br 0.1 -1.0 2.5
N 0.0 -0.2 -0.2
C 0.2 1.2 0.2
C 0.7 2.2 -0.9
C -0.7 2.2 -0.5
S -2.2 2.7 -0.7
H -1.1 -3.0 0.6
H -0.3 -2.6 -1.0
H 0.6 -3.2 0.4
H 0.4 1.3 1.2
H 1.3 2.9 -0.5
H 0.9 1.8 -1.9

Transition state (Å), 82 kJ/mol above it:
C -0.6 -2.6 0.3
C -0.2 -1.2 0.7
Br -0.6 -0.7 2.5
N 0.3 -0.4 -0.1
C 0.6 0.9 0.1
C 0.6 2.6 -1.1
C -0.3 1.9 -0.3
S -2.0 1.8 -0.4
H -1.6 -2.7 0.5
H -0.3 -2.8 -0.7
H -0.1 -3.3 1.0
H 1.6 1.2 0.4
H 1.6 2.9 -0.7
H 0.3 3.0 -2.1

Product (Å), at -147 kJ/mol:
C -1.0 -2.1 0.2
C -0.5 -0.7 0.7
Br -1.0 -0.5 2.6
N 0.9 -0.6 0.6
C 1.3 0.4 0.0
C 0.6 2.5 -1.1
C 0.3 1.4 -0.5
S -1.3 0.7 -0.3
H -2.1 -2.1 0.3
H -0.8 -2.2 -0.8
H -0.6 -2.8 0.9
H 2.3 0.6 -0.1
H 1.6 2.8 -1.2
H -0.2 3.2 -1.5

Changing bonds at start, saddle and product (Å; atoms numbered as listed): C5–C6 1.54, 2.09, 2.48; C2–S8 4.56, 3.64, 1.83